Computed reactant, transition state and product (electronic energies, gas phase; from a machine-learned potential, ±0.6 kcal/mol)

C[C@H]1[C@@H]2C[C@]12Cl → C=C/C(Cl)=C/C

Reactant (Å):
C -0.55 -0.24 -1.68
C 0.32 -0.40 -0.47
C 0.52 0.79 0.43
C 0.84 0.07 1.71
C -0.32 -0.34 0.88
Cl -1.98 -0.44 1.30
H 0.03 0.13 -2.53
H -1.36 0.47 -1.49
H -1.00 -1.19 -1.97
H 1.16 -1.09 -0.58
H 0.26 1.82 0.26
H 0.61 0.60 2.62
H 1.72 -0.57 1.75

Transition state (Å), 39 kcal/mol above it:
C -0.82 -0.78 -1.65
C 0.12 -0.34 -0.59
C 0.58 1.46 0.99
C 0.96 0.31 1.73
C -0.24 0.28 0.61
Cl -1.88 0.07 1.22
H -0.42 -0.56 -2.64
H -1.79 -0.29 -1.55
H -0.99 -1.86 -1.59
H 1.18 -0.42 -0.76
H 1.24 1.90 0.24
H 0.41 0.08 2.63
H 1.89 -0.23 1.59

Product (Å), at -31 kcal/mol:
C -1.24 -0.65 -1.87
C -0.08 -0.25 -1.03
C 1.13 0.38 1.02
C 1.22 0.65 2.32
C -0.08 0.01 0.29
Cl -1.55 -0.07 1.21
H -1.38 0.07 -2.68
H -2.15 -0.71 -1.29
H -1.05 -1.61 -2.34
H 0.89 -0.17 -1.51
H 2.02 0.44 0.40
H 0.35 0.60 2.96
H 2.16 0.91 2.76

Bond lengths, start to saddle to product (Å; atoms in order): C2–C3 1.50, 2.43, 2.46; C4–C5 1.48, 1.64, 2.49


CC1(F)CCOC(=N)C1=S → C[C@@]1(F)CCO[C@]12SC2=N

Reactant (Å):
C -1.55 -1.43 -0.41
C -0.87 -0.30 0.33
F -1.73 0.12 1.34
C 0.43 -0.72 1.00
C 1.31 0.49 1.20
O 1.74 0.96 -0.09
C 0.78 1.11 -1.04
N 1.05 1.40 -2.24
C -0.63 0.89 -0.60
S -1.83 1.86 -1.08
H -2.52 -1.09 -0.78
H -0.94 -1.75 -1.26
H -1.70 -2.27 0.26
H 0.96 -1.44 0.38
H 0.19 -1.19 1.95
H 0.77 1.29 1.72
H 2.22 0.27 1.74
H 2.05 1.49 -2.35

Transition state (Å), 55 kcal/mol above it:
C -1.61 -1.28 -0.36
C -0.83 -0.21 0.36
F -1.63 0.32 1.36
C 0.47 -0.66 1.01
C 1.19 0.64 1.32
O 0.91 1.56 0.27
C 0.62 0.69 -1.46
N 1.35 0.49 -2.37
C -0.46 0.95 -0.56
S -1.55 2.08 -1.18
H -2.52 -0.84 -0.77
H -1.03 -1.70 -1.18
H -1.87 -2.08 0.33
H 1.03 -1.26 0.30
H 0.27 -1.26 1.89
H 0.81 1.08 2.25
H 2.27 0.51 1.40
H 2.32 0.64 -2.55

Product (Å), at 11 kcal/mol:
C -1.10 -1.43 -0.49
C -0.59 -0.31 0.39
F -1.64 0.10 1.21
C 0.59 -0.63 1.30
C 1.17 0.75 1.54
O 1.08 1.38 0.25
C -0.20 1.13 -1.80
N 0.21 0.87 -2.97
C -0.06 0.91 -0.37
S -1.36 2.12 -0.99
H -1.90 -1.06 -1.12
H -0.30 -1.80 -1.12
H -1.47 -2.24 0.13
H 1.31 -1.25 0.77
H 0.25 -1.14 2.20
H 0.58 1.32 2.26
H 2.22 0.76 1.82
H 0.97 0.19 -2.93

Bond lengths, start to saddle to product (Å; atoms in order): O6–C7 1.36, 1.95, 2.43; O6–C9 2.43, 1.70, 1.38; C7–S10 2.71, 2.59, 1.73